Isomers, calculated energies in eV (gas phase, electronic energies; best shapes found; ±0.03 eV)

C=C1OC(C)(N)OC1=O < C=C(OC(C)=N)C(=O)O < C=C1NC(O)(O)C(=C)O1
0.00, 0.32, 1.04

C1=CCN2CCOC2C1 < C1=CC2OCCN2CC1 < OCCC1C=CC=NC1 < C1=CC2CN(C1)CCO2 < OCCN1C=CC=CC1 < C=C/C=C\C=N\CCO < [O-]CC[N+]1=CCC=CC1
0.00, 0.02, 0.05, 0.20, 0.21, 0.70, 2.11